Calculated reaction energies (gas phase, no zero-point energy; ±0.7 kcal/mol)

reaction, reaction energy (kcal/mol)
C=NC1(C)[S+]2CCC[B-]21C>>C=[NH+]C1(C)SCCC[B-]1=C,41.3